Addition, calculated barrier (gas phase, no zero-point energy; relative to separate molecules; closed-shell steps only)

(barrier; eV)
BC.C=C(C)C(F)F | CBCC(C)C(F)F | -0.16 ± 0.03
BO.C=C(C)C(=O)OC | COC(=O)C(C)CBO | 0.70 ± 0.03
C=C(C)CN.O=CO | CC(C)(CN)OC=O | 1.20 ± 0.02
Br.C=C/C=C/c1ccc(F)cc1 | C=CC/C=C1/C=CC(F)=CC1Br | 1.24 ± 0.04
C=C/C=C/C(=O)OC.C=CO | COC(=O)/C=C/C(C)CC=O | 1.26 ± 0.02
C=CC.C=CC(=C)OC | C=CCCCC(=C)OC | 1.48 ± 0.02
C/C=C/Br.C1=CCC=C1 | C=C[C@@H](Br)[C@H]1C=CCC1 | 1.53 ± 0.03
C=C/C=C/CC=C.Cl | C=C/C=C/CC(C)Cl | 1.55 ± 0.02
C=C/C=C/[SiH3].C=CC(=C)C | C=C/C=C/[SiH2]C/C(C)=C\C | 1.61 ± 0.03
C=C/C=C/F.NN | NNC/C=C\CF | 1.65 ± 0.02
BO.C=C(C)OC(C)=O | BOC(C)(O)OC(=C)C | 1.68 ± 0.03
C#N.C=C/C=C/OC(F)(F)F | C/C=C\C(C#N)OC(F)(F)F | 1.69 ± 0.03
C=C(C)C#N.O=CO | CC(C#N)COC=O | 1.70 ± 0.02
C=C/C=C/c1ccc(F)cc1.S | C=CC/C=C1/C=CC(F)=CC1S | 1.90 ± 0.04
C=C/C=C\O.Nc1ccccc1 | C=C[C@@H](C=O)[C@H]1C=CC(N)=CC1 | 2.01 ± 0.04
BC.C=C/C=C/CCl | BCC/C=C\CCCl | 2.02 ± 0.02
C=C/C=C\F.CN | CNCC/C=C\F | 2.10 ± 0.02
C=C/C=C/N.[SiH4] | NC/C=C/C[SiH3] | 2.36 ± 0.02
C/C=C/CC(C)=O.O | CC(=O)CCC(C)O | 2.49 ± 0.01
C=C/C=C/c1ccc(F)cc1.O | OCC/C=C/c1ccc(F)cc1 | 2.61 ± 0.04
C=C(C)c1ccco1.O | C=C(C)C1(O)CC=CO1 | 2.66 ± 0.02
C#C/C=C/C.F | CCC=C=CF | 2.76 ± 0.02
C=C/C=C/C1CO1.c1cc[nH]c1 | C(=C\CC1CO1)/Cc1ccc[nH]1 | 2.94 ± 0.04
C=C/C=C/OC.N | COC/C=C/CN | 3.10 ± 0.02
C=C/C=C/C1CC1.CS | C=CCC(CS)C1CC1 | 3.78 ± 0.03